Loss of hydrogen sulfide, calculated (electronic energies, gas phase; products apart; closed-shell steps only)

barrier, reaction energy in kJ/mol
COCOC(C)(S)SC>>C=C(OCOC)SC.S  201 ± 3  78 ± 3
CC1=C(C)C(C)(S)C1>>C=C1CC(C)=C1C.S  243 ± 3  93 ± 2
CCP(C)CC(C)S>>C=CCP(C)CC.S  277 ± 3  90 ± 2
C/C=C(\OC)C(C)S>>C=C/C(=C/C)OC.S  258 ± 9  76 ± 2
CC(C)C(N)(S)C(C)C>>CC(C)C(=N)C(C)C.S  154 ± 3  50 ± 3
CN(C)C(/C=N/N)=C(\O)NS>>CN(C)/C(=C\N=N)C(=N)O.S  172 ± 9  39 ± 3
CC1=C(C)C(C)(S)C1>>CC1=CC(C)=C1C.S  293 ± 9  233 ± 2
C/C=C(/CC)CCCS>>C=CC/C(=C\C)CC.S  311 ± 3  86 ± 3
CC(=C=CS)N(C)N>>C#CC(=C)N(C)N.S  217 ± 2  93 ± 2
CC1(NCS)CCCC1=O>>C=NC1(C)CCCC1=O.S  167 ± 3  70 ± 3
C=NC(S)(CCS)COC>>C=N/C(=C\OC)CCS.S  226 ± 3  76 ± 3
CO[C@](O)(S)N[C@@H](C)N>>COC(=O)NC(C)N.S  53 ± 3  -65 ± 3